Calculated barriers (gas phase, no zero-point energy; relative to separate molecules; machine-learned potential, ±0.3 kcal/mol)

reactant: N=[CH:1][Cl:2].[SiH4:3]
product: N=[CH2:1].[Cl:2][SiH3:3]
bonds: broken C1–Cl2, Si3–H4; formed C1–H4, Cl2–Si3
barrier: 47.6 kcal/mol

reactant: ClC=[NH:1].[SiH4:2]
product: Cl/C=[N:1]\[SiH3:2].[H:3][H:4]
bonds: broken N1–H3, Si2–H4; formed N1–Si2, H3–H4
barrier: 49.5 kcal/mol

reactant: Cl[CH:1]=[NH:2].[SiH4:3]
product: Cl[CH2:1][NH:2][SiH3:3]
bonds: broken Si3–H4; formed C1–H4, N2–Si3
barrier: 52.3 kcal/mol